[3,3] sigmatropic shift: 10 computed examples (gas phase, no zero-point energy; closed-shell steps only; machine-learned potential)

(barrier, reaction energy; kJ/mol)
- N#CCOC(=O)O → C=C=NOC(=O)O: 327 ± 2, 247 ± 2
- O=C=NC1C=CCO1 → N#COC1C=COC1: 151 ± 2, 100 ± 2
- O=C(O)OCc1ccco1 → C=C1OC=CC1OC(=O)O: 196 ± 2, 65 ± 2
- NC(=O)C(C/N=C\O)N=S → C=NC(O)S/N=C/C(N)=O: 98 ± 9, -31 ± 9
- C#CCOC(=O)O → C=C=COC(=O)O: 180 ± 1, 1 ± 1
- O=C(O)OCc1ccncc1 → C=C1C=CN=CC1OC(=O)O: 242 ± 3, 128 ± 3
- C=C=CC(O)/N=C/C → C#CCC(C)/N=C\O: 154 ± 2, -23 ± 2
- C=CN1CC(=O)CO1 → C=C1CON=CCO1: 237 ± 3, 49 ± 3
- C=NOC(O)C(=N)CC → CC/C(=C\O)NCN=O: 189 ± 3, 102 ± 3
- CC(=N)CN(C)C(C)=O → C=C(C)NO/C(C)=N\C: 330 ± 3, 251 ± 3